Calculated barriers (electronic energies, gas phase; closed-shell steps only; machine-learned potential)

Reactions of CON[C@@]12C[C@@H]1[C@H]2C
1. C=CC(C)[C]NOC; barrier 29 ± 1 kcal/mol
2. C=C(/C=C\C)NOC; barrier 39 ± 1 kcal/mol
Reactions of CCC(C)/C(C)=C(\C)P
1. CC[C@@H](C)[C@@H](C)C(C)=P; barrier 65 ± 1 kcal/mol  ([1,3] hydrogen shift)
2. C=C(P)/C(C)=C/C.CC; barrier 73 ± 1 kcal/mol  (loss of ethane)
3. C.C=C(P)/C(C)=C/CC; barrier 79 ± 2 kcal/mol  (loss of methane)
4. C.CCC(C)C(C)=C=P; barrier 97 ± 2 kcal/mol  (loss of methane)
5. C[C@@H]1CC[C@@](C)(P)[C@@H]1C; barrier 109 ± 1 kcal/mol
Reactions of CCO/C(=C/CNC)N=O
1. CCOC1=NOC1CNC; barrier 37 ± 2 kcal/mol  (ring closure (ring of 4))
2. CCOC1=NOCNCC1; barrier 45 ± 2 kcal/mol
3. C=C/C(=N\ONC)OCC; barrier 46 ± 2 kcal/mol  ([1,5] shift of a group)
4. CCOC1=NON(C)CC1; barrier 60 ± 2 kcal/mol
5. C=C.CNC/C=C(/O)N=O; barrier 64 ± 2 kcal/mol  (loss of ethylene)
Reactions of C[C@@]1(CF)C[C@H]2CN2O1
1. C=CN=C.CC(=O)CF; barrier 48 ± 1 kcal/mol
2. CC1=NOC(C)(CF)C1; barrier 53 ± 2 kcal/mol
3. C[C@@](O)(CF)C[C@H]1C=N1; barrier 64 ± 1 kcal/mol
4. C/C(=C/F)CC1CN1O; barrier 72 ± 1 kcal/mol
5. CC1(CF)C=CCNO1; barrier 85 ± 1 kcal/mol